Calculated reaction path (gas phase, no zero-point energy; from a machine-learned potential, ±1.3 kcal/mol)

C[C@@H]1N=N[C@@H]1C#N → C/C=C\C#N.N#N (retro-[2+2] cycloaddition)

Start (Å)
C -0.98 1.04 0.17
C 0.15 0.23 0.76
N 1.49 0.83 0.56
N 1.96 -0.11 -0.14
C 0.72 -0.96 -0.05
C 0.10 -1.26 -1.33
N -0.42 -1.48 -2.34
H -1.90 0.47 0.21
H -0.77 1.28 -0.87
H -1.11 1.96 0.72
H -0.03 0.01 1.81
H 0.91 -1.87 0.51

Saddle point (Å), 25 kcal/mol above the start
C -0.74 1.15 -0.03
C 0.16 0.17 0.70
N 1.48 0.81 0.86
N 2.22 0.43 0.01
C 0.52 -1.07 -0.12
C -0.42 -1.64 -0.98
N -1.21 -2.05 -1.73
H -1.72 0.70 -0.18
H -0.31 1.39 -1.01
H -0.85 2.06 0.55
H -0.27 -0.07 1.67
H 1.27 -1.73 0.29

Product (Å), -63 kcal/mol from the start
C -0.79 1.02 0.07
C -0.14 -0.18 0.66
N 2.90 1.41 -0.07
N 3.90 1.43 -0.52
C -0.35 -1.44 0.28
C -1.25 -1.78 -0.77
N -1.99 -2.06 -1.62
H -1.47 0.76 -0.74
H -0.03 1.71 -0.32
H -1.35 1.56 0.83
H 0.56 -0.01 1.47
H 0.16 -2.26 0.77

Changing bonds at start, saddle and product (Å; atoms numbered as listed): C2-N3 1.49, 1.48, 3.50; N4-C5 1.50, 2.27, 5.19